Loss of hydrogen sulfide, calculated reaction energy and barrier (gas phase, no zero-point energy; products apart; closed-shell steps only; machine-learned potential)

reaction energy, barrier in kcal/mol
C[C@@H]1C[C@@](C)(S)C[SiH2]P1C → CC1=CC(C)P(C)[SiH2]C1.S: +18.2 ± 0.7, 59.1 ± 0.7
CC(=C=C(N)S)C(=O)CN → CC(=C=C=N)C(=O)CN.S: +25.1 ± 0.7, 54.9 ± 2.1
C/C(C=O)=C(/CO)CS → C=C(C=O)C(=C)CO.S: +19.8 ± 0.6, 55.5 ± 0.7
C/C(=C(\C#N)SS)C(C)NN → C/C(NN)=C(\C)C(=S)C#N.S: +8.6 ± 0.8, 49.5 ± 0.8
C=NCCC(C)(C)S → C=NCCC(=C)C.S: +20.9 ± 0.6, 65.5 ± 0.6
C[C@@H]1CS[C@](O)(S)C1 → CC1CSC(=O)C1.S: +0.4 ± 0.6, 38.4 ± 0.6